Calculated reactions, lowest barriers found (gas phase, no zero-point energy; reactants and products apart; closed-shell steps only)

C=C/C=C/OC.CC(=O)CCCl

| product | reaction energy (kcal/mol) | barrier (kcal/mol) |
|---|---|---|
| C/C=C\[C@@H](OC)[C@@H](Cl)CC(C)=O | -18 ± 1 | 50 ± 1 |

C=CC(=C)OC.CC(=O)CCCCl

| product | reaction energy (kcal/mol) | barrier (kcal/mol) |
|---|---|---|
| CO/C(C)=C/CC(Cl)CCC(C)=O | -23 ± 1 | 57 ± 2 |

C=CC(=C)OC.CP(C)CCCl

| product | reaction energy (kcal/mol) | barrier (kcal/mol) |
|---|---|---|
| C=C(OC)[C@@H](C)[C@H](Cl)CP(C)C | -24 ± 1 | 56 ± 2 |
| C/C=C(\CCP(C)CCCl)OC | -20 ± 1 | 61 ± 2 |
| C=C(OC)C(C)CP(C)CCCl | -21 ± 1 | 91 ± 1 |
| [CH2-]/C=C(/CC(Cl)CP(C)C)[OH+]C | +55 ± 1 | 94 ± 1 |

C=CC(=C)OC.[SiH3]CCCl

| product | reaction energy (kcal/mol) | barrier (kcal/mol) |
|---|---|---|
| C/C=C(\C[SiH2]CCCl)OC | -31 ± 1 | 36 ± 1 |
| CO/C(C)=C/C[SiH2]CCCl | -30 ± 1 | 37 ± 1 |
| C/C=C(/C[SiH2]CCCl)OC | -28 ± 1 | 50 ± 1 |
| CO/C(C)=C\C[SiH2]CCCl | -29 ± 1 | 51 ± 1 |
| CO/C(C)=C/CC(Cl)C[SiH3] | -24 ± 1 | 53 ± 2 |
| C=CC=C.CO[SiH2]CCCl | -32 ± 1 | 59 ± 1 |
| C=C(OC)[C@@H](C)[C@H]([SiH3])CCl | -21 ± 1 | 86 ± 1 |
| C=C[C@@H](C[C@H]([SiH3])CCl)OC | -14 ± 1 | 93 ± 1 |

C=CC(=C)OC.ClCCc1cccs1

| product | reaction energy (kcal/mol) | barrier (kcal/mol) |
|---|---|---|
| C/C=C(\CC(CCl)c1cccs1)OC | -19 ± 1 | 46 ± 2 |
| C=C(OC)[C@@H](C)[C@@H](Cl)Cc1cccs1 | -24 ± 1 | 58 ± 2 |

C=CC(=C)OC.CC(Cl)C(F)F

| product | reaction energy (kcal/mol) | barrier (kcal/mol) |
|---|---|---|
| C/C=C(\CC(F)(F)C(C)Cl)OC | -22 ± 1 | 58 ± 2 |
| C=C(CCC(C)(Cl)C(F)F)OC | -23 ± 1 | 81 ± 1 |

C=CC(=C)OC.CC(Cl)Cl

| product | reaction energy (kcal/mol) | barrier (kcal/mol) |
|---|---|---|
| C=CC(C)(OC)C(C)(Cl)Cl | -16 ± 1 | 50 ± 2 |
| C=CC(C)(CC(Cl)Cl)OC | -15 ± 1 | 61 ± 2 |
| C=C(OC)C(C)C(C)(Cl)Cl | -23 ± 1 | 84 ± 1 |
| C=CC(CC(C)(Cl)Cl)OC | -18 ± 1 | 88 ± 1 |

C=CN(C)C.CC(Cl)c1ccco1

| product | reaction energy (kcal/mol) | barrier (kcal/mol) |
|---|---|---|
| C[C@@H](Cl)[C@]12C=C[C@H](C[C@@H]1N(C)C)O2 | -6 ± 1 | 28 ± 1 |
| CN(C)CCC(C)(Cl)c1ccco1 | -20 ± 1 | 77 ± 1 |